Easiest reactions found, calculated (electronic energies, gas phase; reactants and products apart; ±0.7 kcal/mol)

From C/C=C(\F)OC.C=CC1=NC1C

| product | barrier (kcal/mol) | reaction energy (kcal/mol) | kind |
|---|---|---|---|
| CO[C@]1(F)[C@@H](C)CC=C2[C@H](C)N21 | 27 | -36 | [4+2] cycloaddition |

From FC1=C2CC(NN2)S1

| product | barrier (kcal/mol) | reaction energy (kcal/mol) | kind |
|---|---|---|---|
| N=CCC(=N)C(F)=S | 4 | -60 |  |
| FC12SC3C[C-]1[NH+]2N3 | 14 | +4 | ring closure (ring of 3) |

From N#COCCCl

| product | barrier (kcal/mol) | reaction energy (kcal/mol) | kind |
|---|---|---|---|
| C=CCl.N=C=O | 38 | -9 | loss of isocyanic acid |
| O=C=NCCCl | 64 | -27 | [1,3] shift of a group |
| C=COC#N.Cl | 70 | +17 | loss of hydrogen chloride |
| CC(Cl)OC#N | 84 | -3 |  |
| N=C1OCC1Cl | 85 | -1 |  |

From CC(N)(/C=C(/S)CN)CCP

| product | barrier (kcal/mol) | reaction energy (kcal/mol) | kind |
|---|---|---|---|
| C[C@]1(N)CCP[C@@H]1[C@@H](S)CN | 52 | -22 |  |
| CC(N)(CCP)CC(=S)CN | 56 | -6 | [1,3] hydrogen shift |
| C[C@](N)(CCP)[C@@H]1S[C-]1C[NH3+] | 70 | +52 |  |
| C=C(/C=C(/S)CN)CCP.N | 75 | +15 | loss of ammonia |
| C[C@](N)(CCP)C[C@]1(S)CN1 | 76 | +8 |  |
| C[C@]1(N)CCP[C@](S)(CN)C1 | 80 | -26 |  |